Calculated barriers (electronic energies, gas phase; relative to separate molecules)

Reactions of CC(=O)C1=CC(=O)OC1=O.CN(C)C
→ C/C(O)=C1\C(=O)OC(=O)C1CN(C)C: Ea = 1.37 ± 0.04 eV  (addition)

Reactions of C=CO.C[Si](C)(C)C1=CC(=O)OC1=O
→ C[Si](C)(C)[C@H]1C(=O)OC(=O)[C@@H]1CC=O: Ea = 0.94 ± 0.04 eV  (addition)
→ C[Si](C)(C)C1(CC=O)CC(=O)OC1=O: Ea = 0.99 ± 0.04 eV  (addition)
→ C[Si](C)(C)C1=CC(OCC=O)OC1=O: Ea = 2.35 ± 0.04 eV  (addition)

Reactions of C=CO.O=C1C=C(C(=O)O)C(=O)O1
→ O=CC[C@H]1C(=O)OC(=O)[C@@H]1C(=O)O: Ea = 0.80 ± 0.02 eV  (addition)
→ O=C1OC(=O)[C@H]2C1=C(O)OC[C@H]2O: Ea = 1.29 ± 0.02 eV  ([4+2] cycloaddition)
→ O=C(O)C1=C2OC(=O)[C@H]1C[C@H](O)O2: Ea = 1.97 ± 0.02 eV  ([4+2] cycloaddition)
→ C=CO[C@H]1C(=O)OC(=O)[C@@H]1C(=O)O: Ea = 2.07 ± 0.02 eV  (addition)
→ O=C(O)[C@]12C=C(OC1=O)O[C@H](O)C2: Ea = 2.28 ± 0.02 eV  ([4+2] cycloaddition)
→ O=C(O)[C@]12C=C(OC[C@H]1O)OC2=O: Ea = 3.07 ± 0.03 eV  ([4+2] cycloaddition)

Reactions of C=CO.CC(=O)OC1=CC(=O)OC1=O
→ CC(=O)OC1(CC=O)CC(=O)OC1=O: Ea = 1.10 ± 0.02 eV  (addition)
→ CC(=O)O[C@H]1C(=O)OC(=O)[C@@H]1CC=O: Ea = 1.23 ± 0.03 eV  (addition)
→ C=COC1(OC(C)=O)CC(=O)OC1=O: Ea = 2.23 ± 0.03 eV  (addition)
→ CC(=O)O[C@]12C=C(OC1=O)O[C@@H](O)C2: Ea = 2.26 ± 0.03 eV  ([4+2] cycloaddition)
→ CC(=O)OC1=C2OC[C@H](O)[C@H]1C(=O)O2: Ea = 2.71 ± 0.03 eV  ([4+2] cycloaddition)
→ CC(=O)OC1=C=C(OCCO)OC1=O: Ea = 3.44 ± 0.02 eV  (addition)
→ CC(=O)OC1=C(O)OC(=O)C1/C=C\O: Ea = 3.63 ± 0.03 eV  (addition)

Reactions of C=CO.O=C1C=C(CO)C(=O)O1
→ O=CCC1(CO)CC(=O)OC1=O: Ea = 1.03 ± 0.02 eV  (addition)
→ C=COC1(O)C=C(CO)C(=O)O1: Ea = 1.80 ± 0.02 eV  (addition)
→ C=COC1(CO)CC(=O)OC1=O: Ea = 2.29 ± 0.02 eV  (addition)
→ O=C1OC2=C(CO)[C@H]1C[C@H](O)O2: Ea = 2.36 ± 0.02 eV  ([4+2] cycloaddition)
→ O=C1OC2=C[C@]1(CO)C[C@H](O)O2: Ea = 2.38 ± 0.02 eV  ([4+2] cycloaddition)
→ O=C1OC2=C(CO)[C@H]1C[C@@H](O)O2: Ea = 2.42 ± 0.02 eV  ([4+2] cycloaddition)

Reactions of C=CO.O=C1C=C(C2CCC2)C(=O)O1
→ O=CCC1(C2CCC2)CC(=O)OC1=O: Ea = 1.11 ± 0.02 eV  (addition)
→ O=C1OC(=O)C(CCO)C1=C1CCC1: Ea = 1.42 ± 0.02 eV  (addition)
→ O=C1OC2=C(C3CCC3)[C@H]1C[C@@H](O)O2: Ea = 2.49 ± 0.03 eV  ([4+2] cycloaddition)
→ CC(O)OC1=C=C(C2CCC2)C(=O)O1: Ea = 2.79 ± 0.02 eV  (addition)

Reactions of C=CO.COC1=CC(=O)OC1=O
→ COC1=CC(O)(CC=O)OC1=O: Ea = 0.93 ± 0.02 eV  (addition)
→ C=COC(=O)/C=C(/OC)C(=O)O: Ea = 1.57 ± 0.02 eV
→ CO[C@H]1C(=O)OC(=O)[C@@H]1CC=O: Ea = 1.66 ± 0.02 eV  (addition)
→ C=COC1(O)OC(=O)C=C1OC: Ea = 1.71 ± 0.02 eV  (addition)
→ C=COC1(O)C=C(OC)C(=O)O1: Ea = 1.83 ± 0.02 eV  (addition)
→ CO[C@]12C=C(OC1=O)O[C@@H](O)C2: Ea = 2.61 ± 0.02 eV  ([4+2] cycloaddition)
→ C=CO[C@H]1C(=O)OC(=O)[C@@H]1OC: Ea = 2.95 ± 0.02 eV  (addition)
→ CO[C@]12C=C(OC[C@H]1O)OC2=O: Ea = 3.00 ± 0.02 eV  ([4+2] cycloaddition)

Reactions of O.O=C1C=C(C(F)(F)F)C(=O)O1
→ O=C(O)/C=C(\C(=O)O)C(F)(F)F: Ea = 1.62 ± 0.04 eV
→ O=C=C(C(O)C(=O)O)C(F)(F)F: Ea = 1.71 ± 0.04 eV
→ O=C1OC(O)(O)C=C1C(F)(F)F: Ea = 1.75 ± 0.04 eV  (addition)
→ O=C1C=C(C(F)(F)F)C(O)(O)O1: Ea = 1.77 ± 0.04 eV  (addition)
→ O=C1OC(=O)[C@H](C(F)(F)F)[C@H]1O: Ea = 2.05 ± 0.04 eV  (addition)
→ O=C1CC(O)(C(F)(F)F)C(=O)O1: Ea = 2.24 ± 0.04 eV  (addition)
→ O=C1OC(O)=C(C(F)(F)F)C1O: Ea = 3.46 ± 0.04 eV  (addition)